[1,3] hydrogen shift: 6 computed examples (electronic energies, gas phase; closed-shell steps only; from a machine-learned potential, ±3 kJ/mol)

barrier, reaction energy in kJ/mol
OC(O)=CCP → O=C(O)CCP: 209, -107
CC(=O)NCC(N)(O)S → C/C(O)=N\CC(N)(O)S: 214, +56
CCC1=CCB/C1=C\N → CCC1=CCBC1C=N: 215, +48
CS(=O)C(N)(O)CC(F)(F)F → [CH2-][S+](O)C(N)(O)CC(F)(F)F: 221, +125
CC(=C=C=C=O)C(=O)CN → CC(=C=C=C=O)/C(O)=C\N: 285, +59
C=C(C)/C=[NH+]\[B-](F)(F)F → CC(C)=C=[NH+][B-](F)(F)F: 313, +58